Isomers, calculated energies in kcal/mol (gas phase, electronic energies; best shapes found; ±0.5 kcal/mol)

C/C(=C/CCl)OBO < C=C(BO)C(O)CCl < C[C@]1([C@H](O)CCl)BO1
0, 30, 56

CC1=CC(N)NC1 < CC(/C=C\N)=C/N < C/C(=C/C=N)CN < C=C(/C=C/N)CN < CC1(CC=N)CN1 < CC1(CN)C=CN1
0, 5, 9, 10, 20, 26

O=C/C(=C\O)NCCl < O/C=C(CO)\N=C\Cl < O=C/C(CO)=N\CCl < C=N/C(=C\OCl)CO
0, 4, 9, 59

C=C(C)C(=O)c1ccc(Cl)cc1 < C=CCC(=O)c1ccc(Cl)cc1 < O=C(c1ccc(Cl)cc1)C1CC1 < C=C/C=C(\O)c1ccc(Cl)cc1
0, 3, 6, 9

CCC/C(C=O)=C(\C)C=O < CC1=COC(O)C12CCC2 < C/C(=C/O)C1(C=O)CCC1 < C[C@]1(C=O)[C@@H](O)C12CCC2 < C=C1[C@H](O)[C@@H](O)C12CCC2
0, 8, 13, 22, 31

BO/C(=C\C)OC < [BH3-]O/C(C=C)=[O+]\C < [BH3-][O+]1CC=C1OC
0, 21, 63